Calculated reactions, lowest barriers found (electronic energies, gas phase; products apart, ions in contact; ±3 kJ/mol)

From C=C(CC)C(C)(Cl)CN

| product | reaction energy (kJ/mol) | barrier (kJ/mol) |
|---|---|---|
| C=C(CC)C(=C)CN.Cl | 77 | 195 |
| CC/C(CCl)=C(\C)CN | 12 | 196 |
| CCC1=C(C)C[NH2+]C1.[Cl-] | -33 | 209 |
| C=N.CC/C(C)=C(\C)Cl | 91 | 212 |
| C=C(CC)C(C)Cl.C=N | 99 | 434 |